[R]C1=CC1 with chloride: computed barriers against R (electronic energies, gas phase; relative to the pair in contact; lowest routes found; ±0.5 kcal/mol)

R = carboxymethyl: O=C(O)CC1=CC1.[Cl-] → O=C(O)C/[C-]=C/CCl

barrier, kcal/mol
O=C(O)C1=CC1.[Cl-] → [O-]C(O)=C=CCCl: 25
FC(F)(F)OC1=CC1.[Cl-] → FC(F)(F)O/[C-]=C/CCl: 25
BrC1=CC1.[Cl-] → ClC/C=[C-]/Br: 26
CC#CC1=CC1.[Cl-] → C[C-]=C=C=CCCl: 28
CC(=O)C1=CC1.[Cl-] → CC([O-])=C=CCCl: 30
CS(=O)(=O)C1=CC1.[Cl-] → CS(=O)([O-])=C=CCCl: 31
C1=C(c2ccco2)C1.[Cl-] → ClC/C=[C-]/c1ccco1: 31
N#Cc1ccc(C2=CC2)cc1.[Cl-] → N#Cc1ccc(/[C-]=C/CCl)cc1: 31
FCC1=CC1.[Cl-] → FC/[C-]=C/CCl: 32
CC(C)(C)C1=CC1.[Cl-] → CC(C)(C)/[C-]=C/CCl: 37
O=C(O)CC1=CC1.[Cl-] → O=C(O)C/[C-]=C/CCl: 37
CC(C)C1=CC1.[Cl-] → CC(C)/[C-]=C/CCl: 39